Calculated start, saddle point and product (gas phase, no zero-point energy; from a machine-learned potential, ±3 kJ/mol)

CPC(C)(OCl)C(C)=S → CC(=S)C1(C)OP1C.Cl (loss of hydrogen chloride)

Reactant (Å):
C -1.922 -0.423 -1.313
P -0.286 -1.263 -1.270
C 0.711 -0.162 -0.103
C 2.139 -0.688 -0.113
O 0.626 1.141 -0.700
Cl 1.632 2.309 0.050
C 0.030 -0.216 1.253
C -0.846 0.942 1.632
S 0.199 -1.515 2.215
H -2.489 -0.866 -2.131
H -2.461 -0.630 -0.390
H -1.852 0.650 -1.469
H 0.252 -0.667 -2.433
H 2.156 -1.717 0.233
H 2.765 -0.088 0.547
H 2.535 -0.633 -1.125
H -1.416 1.304 0.778
H -1.508 0.653 2.442
H -0.221 1.771 1.964

Transition state (Å), 130 kJ/mol above it:
C -1.974 -0.928 -1.067
P -0.210 -1.180 -1.492
C 0.708 -0.261 -0.156
C 2.131 -0.745 0.027
O 0.673 0.913 -1.037
Cl 1.783 2.537 -0.313
C -0.079 -0.086 1.116
C -0.755 1.225 1.361
S -0.183 -1.329 2.159
H -2.567 -1.286 -1.905
H -2.218 -1.518 -0.183
H -2.220 0.115 -0.879
H 0.228 0.325 -2.016
H 2.134 -1.675 0.589
H 2.702 0.011 0.564
H 2.592 -0.904 -0.947
H -1.246 1.590 0.461
H -1.460 1.131 2.180
H 0.004 1.970 1.605

Product (Å), at -174 kJ/mol:
C -2.128 -0.917 -1.072
P -0.370 -1.060 -1.576
C 0.555 -0.542 -0.109
C 2.008 -0.930 0.003
O 0.291 0.440 -1.141
Cl 2.160 2.948 -1.004
C -0.156 -0.279 1.177
C -0.673 1.109 1.380
S -0.296 -1.458 2.287
H -2.732 -1.456 -1.800
H -2.297 -1.344 -0.083
H -2.436 0.128 -1.071
H 1.396 1.942 -1.262
H 2.103 -1.819 0.621
H 2.574 -0.118 0.460
H 2.417 -1.129 -0.985
H -1.380 1.371 0.594
H -1.143 1.200 2.353
H 0.153 1.819 1.291

Bond lengths, start to saddle to product (Å; atoms in order): P2-H13 1.41, 1.65, 3.50; O5-Cl6 1.71, 2.10, 3.13; P2-O5 2.63, 2.32, 1.70; Cl6-H13 4.11, 3.20, 1.29